Lowest calculated barriers found (gas phase, no zero-point energy; products apart; machine-learned potential, ±0.6 kcal/mol)

Reactant: CC1=NC2(CCS2)S1
Product: CC(=S)/N=C1\CCS1
Barrier: 11.8 kcal/mol
Reaction energy: -6.8 kcal/mol

Reactant: CC1=NC2(CCS2)S1
Product: CC#N.S=C1CCS1
Barrier: 44.8 kcal/mol
Reaction energy: -2.8 kcal/mol

Reactant: CC1=NC2(CCS2)S1
Product: C=C1N=C(CCS)S1
Barrier: 58.2 kcal/mol
Reaction energy: +4.7 kcal/mol